Computed activation energies (gas phase, electronic energies; ±2 kJ/mol)

CC(=C=O)C1=N[CH2:1][CH2:2]1 → CC(=C=O)C(N=[CH2:1])=[CH2:2] (ring opening): broken C1–C2; activation energy 153 kJ/mol

O=[C:2]=C(C1=NCC1)[CH3:1] → O=[CH:2]C(C1=NCC1)=[CH2:1] ([1,3] hydrogen shift): broken C1–H3; formed C2–H3; activation energy 308 kJ/mol

CC(=C=[O:1])C1=N[CH2:2]C1 → C/C([C][OH:1])=C1\C[CH:2]=N1 ([1,6] hydrogen shift): broken C2–H3; formed O1–H3; activation energy 350 kJ/mol

CC(C1=N[CH2:2]C1)=[C:1]=O → C/C(=C1\C[CH:2]=N1)[CH:1]=O ([1,5] hydrogen shift): broken C2–H3; formed C1–H3; activation energy 350 kJ/mol

CC(C1=N[CH2:2]C1)=[C:1]=O → C/C(=C1/C[CH:2]=N1)[CH:1]=O ([1,5] hydrogen shift): broken C2–H3; formed C1–H3; activation energy 366 kJ/mol

* * *

CC(=[O:1])[C@:2]12S[C@@H](N)C=[C:4]1[NH:3]2 → C/C([OH:1])=[C:2]1\SC(N)C=[C:4]=[N:3]1 (rearrangement): broken C2–C4, N3–H5; formed O1–H5; activation energy 87 kJ/mol